Partners for OCC1=CC1: lowest calculated barriers found (gas phase, no zero-point energy; relative to separate molecules; closed-shell steps only; machine-learned potential)

- hydroxyborane → OB[C@@H]1C[C@H]1CO (barrier 5.3 ± 0.5 kcal/mol, reaction energy -63.4 ± 0.5 kcal/mol)
- isoprene → CC1=CC[C@@H]2C[C@]2(CO)C1 (barrier 15.6 ± 0.4 kcal/mol, reaction energy -70.1 ± 0.4 kcal/mol)
- hydrogen bromide → C=C(CO)CBr (barrier 18.8 ± 0.4 kcal/mol, reaction energy -52.7 ± 0.5 kcal/mol)
- formic acid → O=CO[C@@H]1C[C@H]1CO (barrier 28.6 ± 0.3 kcal/mol, reaction energy -37.8 ± 0.3 kcal/mol)
- furan → O/C=C1/C[C@@H]1[C@@H]1C=COC1 (barrier 38.9 ± 0.4 kcal/mol, reaction energy -26.5 ± 0.4 kcal/mol)
- N,N-dimethylvinylamine → CN(C)CCOCC1=CC1 (barrier 63.7 ± 0.7 kcal/mol, reaction energy -9.2 ± 0.7 kcal/mol)